Isomers, calculated energies in kcal/mol (electronic energies, gas phase; best shapes found; ±0.5 kcal/mol)

C#CCCC(=O)/C(O)=C/C(C)=O < C#CCCC(=O)C(=O)CC(C)=O < C=C1CC1C(=O)C(=O)CC(C)=O < CC(=O)CC1(O)C=C=CCC1=O
0.0, 3.6, 7.8, 18.1